Calculated barriers (electronic energies, gas phase; relative to separate molecules; closed-shell steps only; machine-learned potential, ±0.6 kcal/mol)

product, barrier (kcal/mol)

C=NSC(C)(C)C
C=C(C)C.CN=S	58.5
C=C(C)C.C=NS	68.3
CC1(C)CCNS1	93.5

C=C(P)CCNC#N
C=C(C)P.C=NC#N	46.4
C=CC(=C)P.N=C=N	55.0
PC1CCN=C=NC1	55.4
C=C1CCN[C]NP1	58.6

CC(O)C(=O)Br.OCCSNO
Br.CC(O)C(=O)OCCSNO	16.6
C[C@@H](O)[C@](O)(Br)OCCSNO	25.9